Computed reactions, easiest found (gas phase, electronic energies; relative to separate molecules; products apart, ions in contact; closed-shell steps only; machine-learned potential)

**COc1ccc(C/C([O-])=C/C(=O)CC#N)cc1**

| product | barrier (kcal/mol) | reaction energy (kcal/mol) |
|---|---|---|
| COc1ccc(C/C([O-])=C(\C=O)CC#N)cc1 | 110.4 ± 1.2 | +0.4 ± 1.2 |

**CC(=O)C(S)Cl.CC1NC1=C=O**

| product | barrier (kcal/mol) | reaction energy (kcal/mol) |
|---|---|---|
| C[C@@H]1N=C1C(=O)[C@@](C)(O)[C@@H](S)Cl | 21.3 ± 0.8 | -26.2 ± 0.8 |
| C/C(OC(=O)[C@@H]1N[C@H]1C)=C(\S)Cl | 23.4 ± 0.9 | -44.8 ± 0.8 |
| C[C@@H]1N=C1C(=O)O[C@@H](C)[C@@H](S)Cl | 29.5 ± 0.9 | -32.6 ± 0.8 |
| CC(=O)[C@@H](Cl)S[C@]1(C=O)N[C@@H]1C | 35.1 ± 0.8 | -44.2 ± 0.8 |

**O[C@@H]1C=CN[C@]12C=NOSC2**

| product | barrier (kcal/mol) | reaction energy (kcal/mol) |
|---|---|---|
| C=S.O=N/C=C1/NC=CC1O | 43.0 ± 0.8 | +27.0 ± 0.9 |
| N=C[C@H]1[C@@H](O)[C@@]12C=NOSC2 | 57.3 ± 2.1 | +12.5 ± 0.8 |
| O=NC[C@@]1(C=S)NC=C[C@H]1O | 63.4 ± 0.8 | +10.6 ± 0.8 |
| O[C@@H]1C=CN2[C@H]3NOSC[C@]132 | 84.7 ± 2.1 | +20.5 ± 0.8 |

**N[C@@]12C=N[C@@H](C1)SS2**

| product | barrier (kcal/mol) | reaction energy (kcal/mol) |
|---|---|---|
| NC1=CC(SS)N=C1 | 33.0 ± 0.6 | +4.8 ± 0.6 |
| N=C1C=NC(SS)C1 | 41.5 ± 0.6 | +4.7 ± 0.6 |
| C=C(N)/C=N\C=S=S | 45.5 ± 0.6 | +27.2 ± 0.6 |
| C=NC1CC(=N)SS1 | 97.1 ± 2.1 | +10.5 ± 0.6 |
| CC1N=CC(=N)SS1 | 98.5 ± 0.6 | +5.7 ± 0.6 |

**CC1CC(C)(C)CC1=O**

| product | barrier (kcal/mol) | reaction energy (kcal/mol) |
|---|---|---|
| C=C(C)CC(C)C(=C)O | 72.6 ± 0.4 | +28.9 ± 0.4 |
| CC1CC(C)(C)C=C1O | 75.9 ± 0.4 | +11.6 ± 0.4 |
| CC1=C(O)CC(C)(C)C1 | 76.8 ± 0.4 | +10.1 ± 0.4 |
| CC(=C=O)CC(C)(C)C | 84.0 ± 0.4 | +23.9 ± 0.4 |
| C/C=C/C(C)(C)CC=O | 90.1 ± 0.4 | +24.4 ± 0.4 |
| CC(C)=CC(=O)C(C)C | 109.6 ± 0.5 | +15.2 ± 0.4 |

**B/N=N/CN=C=O.C1[SiH2][C@@H]2S[C@H]12**

| product | barrier (kcal/mol) | reaction energy (kcal/mol) |
|---|---|---|
| BN1[C@@H]2S[C@@H]2C[SiH2]N1CN=C=O | 40.1 ± 1.0 | -57.6 ± 0.8 |

**CPOC#CO.CSC1=N[SiH2]1**

| product | barrier (kcal/mol) | reaction energy (kcal/mol) |
|---|---|---|
| CSC1=N[SiH2][PH]1(C)OC#CO | 13.9 ± 0.8 | -19.1 ± 0.8 |
| CPO/C(=C\O)[SiH]1N=C1SC | 26.6 ± 0.9 | -65.7 ± 0.8 |

**NC(N)(F)COC(=O)S**

| product | barrier (kcal/mol) | reaction energy (kcal/mol) |
|---|---|---|
| F.N=C(N)COC(=O)S | 30.6 ± 0.6 | +10.3 ± 0.6 |
| NC(N)(F)COC(O)=S | 35.8 ± 0.6 | +8.4 ± 0.6 |
| NC(N)(F)CO.O=C=S | 39.3 ± 0.6 | -2.0 ± 0.6 |
| N=C([NH3+])COC(=O)S.[F-] | 56.1 ± 0.6 | +45.2 ± 0.6 |

**O=C(O)CCO.[CH2-][S+](C)C**

| product | barrier (kcal/mol) | reaction energy (kcal/mol) |
|---|---|---|
| C[S+](C)C.[O-]/C(O)=C\CO | 15.4 ± 0.7 | +1.9 ± 0.7 |

**N#CCN1OS1.O=C1SNC1=S**

| product | barrier (kcal/mol) | reaction energy (kcal/mol) |
|---|---|---|
| N=C(CN1OS1)SC1=NSC1=O | 17.3 ± 0.8 | -1.8 ± 0.8 |
| N#CCN1OSS12=[NH+]C(=S)C=2[O-] | 25.5 ± 0.9 | -0.8 ± 0.9 |

**CC(Br)(OCO)C(F)=S**

| product | barrier (kcal/mol) | reaction energy (kcal/mol) |
|---|---|---|
| C[C@@]1(Br)OCO[C@]1(F)S | 33.2 ± 0.6 | -12.6 ± 0.7 |
| CC1(Br)OCOC1=S.F | 37.9 ± 0.6 | -9.8 ± 0.7 |
| CC(=O)C(F)=S.OCBr | 43.1 ± 0.6 | +8.8 ± 0.6 |
| C/C(Br)=C(/F)S.O=CO | 46.6 ± 0.6 | -3.1 ± 0.6 |
| C=O.CC(O)(Br)C(F)=S | 50.5 ± 0.6 | +10.6 ± 0.6 |
| C/C(Br)=C(\F)SO.C=O | 67.9 ± 0.6 | +33.8 ± 0.6 |
| C=C(Br)C(F)=S.OCO | 72.4 ± 0.6 | +15.9 ± 0.6 |

**C1C2[SiH2]N12.CC(O)(F)S**

| product | barrier (kcal/mol) | reaction energy (kcal/mol) |
|---|---|---|
| CC(F)(S)O[SiH2]N1CC1 | 13.6 ± 0.7 | -68.2 ± 0.6 |